Lowest calculated barriers found (gas phase, electronic energies; reactants and products apart)

C#Cc1ccc(C(F)(F)F)cc1.C=[N+](C)[O-]
* CN1CC=C(c2ccc(C(F)(F)F)cc2)O1, activation energy 52 ± 5 kJ/mol; reaction energy -200 ± 5 kJ/mol
* C#Cc1ccc(C(F)(F)F)cc1CN(C)O, activation energy 151 ± 5 kJ/mol; reaction energy -93 ± 5 kJ/mol

* * *

N#CCC(=O)CCC(=O)c1cccs1
* N#CCC1=CCC(O)(c2cccs2)O1, activation energy 179 ± 4 kJ/mol; reaction energy +53 ± 4 kJ/mol
* N#C/C=C(/O)CCC(=O)c1cccs1, activation energy 260 ± 4 kJ/mol; reaction energy +31 ± 4 kJ/mol
* N#CCC1=CCC(=O)[C@H]2SC=C[C@@H]2O1, activation energy 262 ± 4 kJ/mol; reaction energy +122 ± 4 kJ/mol
* N=C1CC(=O)CC=C(c2cccs2)O1, activation energy 280 ± 4 kJ/mol; reaction energy +55 ± 4 kJ/mol
* CCC(=O)c1cccs1.N#CC=C=O, activation energy 315 ± 4 kJ/mol; reaction energy +125 ± 4 kJ/mol
* N#CCC(=O)C/C=C(\[O-])C1C=CC=[S+]1, activation energy 345 ± 4 kJ/mol; reaction energy +298 ± 9 kJ/mol
* C=C=CC(=S)C(=O)CCC(=O)CC#N, activation energy 482 ± 4 kJ/mol; reaction energy +211 ± 4 kJ/mol

* * *

O=C([SiH3])CCC(=O)S
* O=C([SiH3])CCC(O)=S, activation energy 135 ± 2 kJ/mol; reaction energy +13 ± 2 kJ/mol
* O=C1CCC(O)([SiH3])S1, activation energy 174 ± 2 kJ/mol; reaction energy -48 ± 2 kJ/mol
* OC1([SiH3])CC=C(S)O1, activation energy 186 ± 2 kJ/mol; reaction energy +57 ± 3 kJ/mol
* OC1(S)CC=C([SiH3])O1, activation energy 191 ± 2 kJ/mol; reaction energy +33 ± 2 kJ/mol
* O=C1CCC(S)O[SiH2]1, activation energy 193 ± 3 kJ/mol; reaction energy -113 ± 2 kJ/mol
* OC1(S)CCC(=[SiH2])O1, activation energy 240 ± 2 kJ/mol; reaction energy +127 ± 2 kJ/mol
* O=C(S)CCC(O)=[SiH2], activation energy 247 ± 3 kJ/mol; reaction energy +109 ± 2 kJ/mol
* O=C(S)C/C=C(/O)[SiH3], activation energy 272 ± 2 kJ/mol; reaction energy +30 ± 2 kJ/mol
* CCC(=O)[SiH3].O=C=S, activation energy 301 ± 2 kJ/mol; reaction energy -26 ± 2 kJ/mol

* * *

C#CBr.C=C/C=C/OC
* COC1C=CCC=C1Br, activation energy 96 ± 3 kJ/mol; reaction energy -260 ± 3 kJ/mol
* COC1C=CCC(Br)=C1, activation energy 98 ± 3 kJ/mol; reaction energy -264 ± 3 kJ/mol
* C=C=CC(OC)C(=C)Br, activation energy 184 ± 3 kJ/mol; reaction energy -114 ± 3 kJ/mol

* * *

C#Cc1ccc(F)cc1.CBC
* CB/C=C(\C)c1ccc(F)cc1, activation energy 89 ± 4 kJ/mol; reaction energy -168 ± 4 kJ/mol
* C#CC1(B(C)C)C=CC(F)=CC1, activation energy 108 ± 4 kJ/mol; reaction energy +16 ± 4 kJ/mol
* C#C[C@@]1(B(C)C)C=C[C@@H](F)C=C1, activation energy 176 ± 4 kJ/mol; reaction energy +18 ± 4 kJ/mol

* * *

C#CC1=NN(C)O1.COC1=C(N)N1
* C=C(C1=NN(C)O1)C1(OC)N=C1N, activation energy 11 ± 4 kJ/mol; reaction energy -386 ± 4 kJ/mol
* C#CC(=O)/N=N/C.COC(=N)[C]N, activation energy 49 ± 4 kJ/mol; reaction energy -313 ± 4 kJ/mol